Calculated reactions and barriers (electronic energies, gas phase; reactants and products apart; from a machine-learned potential)

reactant: C1C[CH:1]=[CH:2]C1.[FH:3]
product: C1C[CH:1]([F:3])[CH2:2]C1
bonds: broken F3–H4; formed C1–F3, C2–H4
barrier: 44 ± 1 kcal/mol
reaction energy: -14 ± 1 kcal/mol

reactant: C1=C[CH2:1][CH2:2]C1.[FH:3]
product: C(=C/[CH2:1][F:3])/C[CH3:2]
bonds: broken C1–C2, F3–H4; formed C1–F3, C2–H4
barrier: 89 ± 2 kcal/mol
reaction energy: 6 ± 1 kcal/mol

reactant: C1=C[CH2:1][CH2:2]C1.[FH:3]
product: C(=C/[CH3:1])/C[CH2:2][F:3]
bonds: broken C1–C2, F3–H4; formed C1–H4, C2–F3
barrier: 92 ± 1 kcal/mol
reaction energy: 4 ± 1 kcal/mol

reactant: C1=[CH:1][CH2:2]CC1.[FH:3]
product: C(/CC[CH3:2])=[CH:1]/[F:3]
bonds: broken C1–C2, F3–H4; formed C1–F3, C2–H4
barrier: 94 ± 1 kcal/mol
reaction energy: 4 ± 1 kcal/mol

reactant: C1=[CH:1]CCC1.[FH:2]
product: C1=[C:1]([F:2])CCC1.[H:3][H:4]
bonds: broken C1–H3, F2–H4; formed C1–F2, H3–H4
barrier: 99 ± 1 kcal/mol
reaction energy: 22 ± 1 kcal/mol

reactant: C1=CC[CH2:1]C1.[FH:2]
product: C1=CC[CH:1]([F:2])C1.[H:3][H:4]
bonds: broken C1–H3, F2–H4; formed C1–F2, H3–H4
barrier: 107 ± 1 kcal/mol
reaction energy: 20 ± 1 kcal/mol